[1,5] hydrogen shift, calculated (electronic energies, gas phase; closed-shell steps only)

reaction energy in kcal/mol
C=C=C(N)C1=NCC1 → C=C/C(N)=C1\CC=N1: -12 ± 1
CCO/C(CC)=C(\C)C#CN → CCOC(CC)C(C)=C=C=N: 4 ± 1
C=C(N)C#CCCN → C=C([NH3+])[C-]=C=CCN: 54 ± 1
ClC1CN=C2CC=C21 → ClC1C=NC2=C1CC2: 0 ± 1
NCC1=N/C(=C\O)CCS1 → N/C=C1/N=C(CO)CCS1: 1 ± 1
C=C(C)CC(=O)/C=C(\C)[O-] → C=C([CH2-])CC(=O)CC(C)=O: 35 ± 1
C=C/C=C/C[SiH3] → C/C=C\C=C\[SiH3]: -1 ± 1
C=C=C=C(N)C(C)F → CC#CC(=N)C(C)F: -10 ± 1
C=NC(=C)/C(C)=C/C → C=C/C(C)=C(\C)N=C: -1 ± 1
C/C(=N\PN)C(O)OCF → C=C([N-]P[NH3+])C(O)OCF: 29 ± 1
C=C=C/C(CO)=N/CO → C#C/C=C(/CO)NCO: -3 ± 1
B/C=C(\S)C#CC1=C(C)C1 → B/C=C(\S)C=C=C1CC1=C: -2 ± 1
O=NC1=C([SiH3])C1=O → O=C1C(=[SiH2])/C1=N\O: 0 ± 2
CN1C=NC(C)(F)C(=C=S)C1 → C=[N+]1C=NC(C)(F)/C(=C\[S-])C1: 45 ± 2
O=C/C=C\C[SiH3] → O/C=C\C=C/[SiH3]: 7 ± 1
C/N=C\C(C#CN)=N\C=O → C/N=C\C(=C=CN)N=C=O: -18 ± 1
[SiH3]C/C=C/c1ccncc1 → [SiH3]/C=C\C=C1\C=CN=CC1: 28 ± 1
C/C=C(/F)C1=NC1 → CC/C(F)=C1C=N\1: 16 ± 1